Calculated reactions (gas phase, no zero-point energy; products apart)

reactant: CC(=O)C/C=C/[CH2:4][O:3][CH2:2]C=[CH2:1]
product: C([CH3:1])=[CH2:2].CC(=O)C/C=C/[CH:4]=[O:3]
bonds: broken C2–O3, C4–H5; formed C1–H5
barrier: 46 ± 1 kcal/mol
reaction energy: -1 ± 1 kcal/mol

reactant: C=CCOC/[CH:1]=C/[CH2:2][C:3](C)=[O:4]
product: C=CCOC[C@H:1]1C=[CH:2][C@H:3](C)[O:4]1
bonds: broken C2–H5; formed C1–O4, C3–H5
barrier: 74 ± 2 kcal/mol
reaction energy: 4 ± 1 kcal/mol

reactant: C=CC[O:1][CH2:2]/C=C/[CH2:3]C(C)=O
product: C=CC[OH:1].CC(=O)/[CH:3]=C/C=[CH2:2]
bonds: broken O1–C2, C3–H4; formed O1–H4
barrier: 79 ± 1 kcal/mol
reaction energy: 9 ± 1 kcal/mol

reactant: C=CCOC/[CH:1]=C/[CH2:2]C(C)=O
product: C=CCOC[CH2:1]/C=[CH:2]/C(C)=O
bonds: broken C2–H3; formed C1–H3
barrier: 81 ± 1 kcal/mol
reaction energy: -3 ± 1 kcal/mol

reactant: C=CCOC/C=C/[CH2:1][C:2](=O)[CH3:3]
product: C=CCOC/C=C/[CH3:1].O=[C:2]=[CH2:3]
bonds: broken C1–C2, C3–H4; formed C1–H4
barrier: 92 ± 1 kcal/mol
reaction energy: 28 ± 1 kcal/mol

reactant: CO[CH:2](C=[CH2:1])[O:3][CH2:4]/C=C/C#N
product: CO/[CH:2]=C/[CH3:1].N#C/C=C/[CH:4]=[O:3]
bonds: broken C2–O3, C4–H5; formed C1–H5
barrier: 41 ± 1 kcal/mol
reaction energy: 5 ± 1 kcal/mol

reactant: N#CC[CH:2](C=[CH2:1])OC[CH:3]=[CH2:4]
product: N#CC[C:2]1=C[CH2:1][CH2:4][CH2:3]CO1
bonds: broken C2–H5; formed C1–C4, C3–H5
barrier: 47 ± 1 kcal/mol
reaction energy: -20 ± 1 kcal/mol

reactant: C=C[CH:1](CC#N)[O:2][CH2:3]C=[CH2:4]
product: C(=[CH2:3])[CH3:4].C=C[C:1](CC#N)=[O:2]
bonds: broken C1–H5, O2–C3; formed C4–H5
barrier: 47 ± 1 kcal/mol
reaction energy: 1 ± 1 kcal/mol

reactant: C=CCO[CH:2](C=[CH2:1])[CH2:3]C#[N:4]
product: C=CCO/[CH:2]=C/[CH2:1][N:4]=C=[CH2:3]
bonds: broken C2–C3; formed C1–N4
barrier: 51 ± 1 kcal/mol
reaction energy: 29 ± 1 kcal/mol

reactant: C=CCO[CH:2]([CH:1]=C)[CH2:3]C#[N:4]
product: C(=[CH2:3])=[NH:4].C=CCO[CH:2]=[C:1]=C
bonds: broken C1–H5, C2–C3; formed N4–H5
barrier: 83 ± 1 kcal/mol
reaction energy: 63 ± 1 kcal/mol

reactant: C=CCOC(C=C)[CH2:1]C#[N:2]
product: C=CCOC(C=C)[CH:1]=C=[NH:2]
bonds: broken C1–H3; formed N2–H3
barrier: 97 ± 1 kcal/mol
reaction energy: 28 ± 1 kcal/mol

reactant: N/C=C/[CH2:4][O:3][CH:2](C=[CH2:1])OC(F)(F)F
product: FC(F)(F)O/[CH:2]=C/[CH3:1].N/C=C/[CH:4]=[O:3]
bonds: broken C2–O3, C4–H5; formed C1–H5
barrier: 48 ± 1 kcal/mol
reaction energy: 2 ± 1 kcal/mol

reactant: C=CC(OC/[CH:1]=C/[NH2:2])OC(F)(F)F
product: C=CC(OC[CH2:1]C=[NH:2])OC(F)(F)F
bonds: broken N2–H3; formed C1–H3
barrier: 67 ± 1 kcal/mol
reaction energy: 0 ± 1 kcal/mol

reactant: C=C[CH:1](OC/C=C/N)[O:2][C:3](F)(F)F
product: C=C[C:1](OC/C=C/N)=[O:2].F[CH:3](F)F
bonds: broken C1–H4, O2–C3; formed C3–H4
barrier: 120 ± 1 kcal/mol
reaction energy: -4 ± 1 kcal/mol

reactant: N#C[CH:2](C=[CH2:1])[O:3][CH2:4]/C=C/C(F)(F)F
product: FC(F)(F)/C=C/[CH:4]=[O:3].N#C/[CH:2]=C/[CH3:1]
bonds: broken C2–O3, C4–H5; formed C1–H5
barrier: 43 ± 1 kcal/mol
reaction energy: -4 ± 1 kcal/mol

reactant: N#CC(OC/[CH:3]=C/C(F)(F)F)[CH:2]=[CH2:1]
product: N#CC1OC/[C:3](=C/C(F)(F)F)[CH2:1][CH2:2]1
bonds: broken C3–H4; formed C1–C3, C2–H4
barrier: 106 ± 1 kcal/mol
reaction energy: -24 ± 1 kcal/mol

reactant: C=[CH:1]C(C#N)OC/[CH:2]=[CH:3]/C(F)(F)F
product: C=[C:1]1[C@H](C#N)OC[CH2:2][C@H:3]1C(F)(F)F
bonds: broken C1–H4; formed C1–C3, C2–H4
barrier: 111 ± 1 kcal/mol
reaction energy: -24 ± 1 kcal/mol

reactant: NC/[CH:4]=C\[CH2:3]OC(OC(F)(F)F)[CH:2]=[CH2:1]
product: NC[C@@H:4]1C=[CH:3]O[C@@H](OC(F)(F)F)[CH2:2][CH2:1]1
bonds: broken C3–H5; formed C1–C4, C2–H5
barrier: 46 ± 1 kcal/mol
reaction energy: -24 ± 1 kcal/mol

reactant: C(=[CH2:1])[CH2:2][O:3][CH2:4]/C=C/C1CC1
product: C(=C\[CH:4]=[O:3])/C1CC1.C([CH3:1])=[CH2:2]
bonds: broken C2–O3, C4–H5; formed C1–H5
barrier: 45 ± 1 kcal/mol
reaction energy: -3 ± 1 kcal/mol

reactant: C(=[CH2:1])[CH2:2]OC/[CH:3]=[CH:4]/C1CC1
product: C1=[CH:2]OC[CH2:3][CH:4](C2CC2)[CH2:1]1
bonds: broken C2–H5; formed C1–C4, C3–H5
barrier: 48 ± 1 kcal/mol
reaction energy: -23 ± 1 kcal/mol

reactant: C=CCOC/C=C/[CH:1]1[CH2:2][CH2:3]1
product: C=CCOC/C=C/[CH:1]=[CH:2]/[CH3:3]
bonds: broken C1–C3, C2–H4; formed C3–H4
barrier: 62 ± 2 kcal/mol
reaction energy: -11 ± 1 kcal/mol

reactant: C=CCOC/C=C/[CH:1]1[CH2:2][CH2:3]1
product: C=CCOC/C=C/[C:1]([CH3:2])=[CH2:3]
bonds: broken C1–H4, C2–C3; formed C2–H4
barrier: 73 ± 2 kcal/mol
reaction energy: -12 ± 1 kcal/mol

reactant: C=C[CH2:1][O:2][CH2:3]/C=[CH:4]/CN
product: C=C[CH:1]=[O:2].NC[CH2:4]C=[CH2:3]
bonds: broken C1–H5, O2–C3; formed C4–H5
barrier: 44 ± 1 kcal/mol
reaction energy: 0 ± 1 kcal/mol

reactant: NC/C=C/[CH2:4][O:3][CH2:2]C=[CH2:1]
product: C([CH3:1])=[CH2:2].NC/C=C/[CH:4]=[O:3]
bonds: broken C2–O3, C4–H5; formed C1–H5
barrier: 45 ± 1 kcal/mol
reaction energy: -2 ± 1 kcal/mol

reactant: NC/[CH:4]=C/[CH2:3]OC[CH:2]=[CH2:1]
product: NC[CH:4]1C=[CH:3]OC[CH2:2][CH2:1]1
bonds: broken C3–H5; formed C1–C4, C2–H5
barrier: 47 ± 1 kcal/mol
reaction energy: -23 ± 1 kcal/mol

reactant: C=CCO[CH2:1]/C=C/[CH2:2][NH2:3]
product: C=CCO/[CH:1]=C/C=[CH2:2].[NH3:3]
bonds: broken C1–H4, C2–N3; formed N3–H4
barrier: 77 ± 1 kcal/mol
reaction energy: 6 ± 1 kcal/mol